Lowest calculated barriers found (gas phase, no zero-point energy; relative to the pair in contact; products in contact)

CP(C)C=C=O.[CH2-]C#N

| product | barrier (kcal/mol) | reaction energy (kcal/mol) |
|---|---|---|
| C=C=N.CP(C)C#C[O-] | 9.1 ± 0.6 | 4.3 ± 0.6 |
| C/C([O-])=C\P(C)CC#N | 18.2 ± 0.7 | -38.0 ± 0.6 |
| C#C[O-].CP(C)CC#N | 21.5 ± 0.6 | -10.0 ± 0.6 |

---

CN(C)/C=C\CN.[Br-]

| product | barrier (kcal/mol) | reaction energy (kcal/mol) |
|---|---|---|
| CBr.C[N-]/C=C\CN | 52.1 ± 0.6 | 45.8 ± 0.6 |

---

CN(C)/C=C/c1ccncc1.[O-]O

| product | barrier (kcal/mol) | reaction energy (kcal/mol) |
|---|---|---|
| CN(C)C(C=C1C=C[N-]C=C1)OO | 8.5 ± 0.9 | -5.1 ± 0.9 |
| C#CN(C)C.[O-]O.c1ccncc1 | 84.7 ± 1.0 | 50.2 ± 0.9 |

---

C=CN(C)C.O=N[O-]

| product | barrier (kcal/mol) | reaction energy (kcal/mol) |
|---|---|---|
| C=C[N-]C.CON=O | 51.2 ± 0.6 | 39.0 ± 0.6 |
| C=C(N=O)N(C)C.[OH-] | 62.2 ± 0.6 | 32.0 ± 0.6 |
| C=CN(C)CN=O.[OH-] | 62.9 ± 0.6 | 26.1 ± 0.6 |
| CN(C)/C=C/N=O.[OH-] | 67.4 ± 0.6 | 36.5 ± 0.6 |

---

CC#[O+].CC(=O)OC=C=O

| product | barrier (kcal/mol) | reaction energy (kcal/mol) |
|---|---|---|
| CC(=O)/[O+]=C(\C)OC=C=O | 0.9 ± 0.4 | -1.6 ± 0.4 |

---

C=[NH2+].O=C=CS

| product | barrier (kcal/mol) | reaction energy (kcal/mol) |
|---|---|---|
| O=C1[NH2+]CC1S | 1.2 ± 0.4 | -16.3 ± 0.4 |
| C[NH2+]C(=O)C=S | 16.4 ± 0.4 | -16.7 ± 0.4 |
| [NH2+]=CC(=O)CS | 38.0 ± 0.4 | -23.8 ± 0.4 |
| [NH3+]COC#CS | 42.6 ± 0.4 | 24.4 ± 0.4 |